Loss of methylamine, calculated (gas phase, electronic energies; products apart; closed-shell steps only; ±3 kJ/mol)

(reaction energy; kJ/mol)
- CNC(=O)C#CNN → CN.NN=C=C=C=O: 107
- C=C(C)OCC(N)(O)NC → C=C(C)O/C=C(/N)O.CN: 97
- CCC[C@@](S)(Cl)[C@H](C)NC → C=CC(S)(Cl)CCC.CN: 100
- CCC(O)(/C=C/O)CN → CCC(=O)/C=C/O.CN: 46